Addition, calculated (gas phase, no zero-point energy; relative to separate molecules; closed-shell steps only)

(barrier, reaction energy; eV)
C=P.O=C[SiH2]Cl>>PCO/C=[SiH]/Cl  1.55 ± 0.02  +0.54 ± 0.02
O=C(O)C[SiH2]Cl.O=CO>>O/C(=C/[SiH2]Cl)OC(O)O  1.71 ± 0.03  +0.89 ± 0.03
CC(=O)[SiH2]Cl.Nc1ccccc1>>CC(=O)[Si@@H](Cl)[C@H]1C=CCC=C1N  1.76 ± 0.04  -0.10 ± 0.04
C=CC1(Cl)CC1.OCOCS>>OCOCSCCC1(Cl)CC1  2.33 ± 0.03  -0.95 ± 0.03
FC(F)(F)c1ccc([SiH2]Cl)cc1.NO>>ON[C@@H]1C=C(C(F)(F)F)C=C[C@H]1[SiH2]Cl  2.68 ± 0.04  +0.51 ± 0.04
C=C(C)[SiH2]Cl.C=COC>>C=C(C)[Si@@H](Cl)[C@@H](C)OC  2.62 ± 0.03  -1.12 ± 0.03
C=[N+](C)[O-].OB(O)[SiH2]Cl>>CN(C)O[SiH](Cl)B(O)O  0.77 ± 0.03  -2.34 ± 0.03
CN.Cl[SiH2]c1ccccc1>>CN[C@H]1C=C[C@H]([SiH2]Cl)C=C1  2.20 ± 0.03  +0.70 ± 0.03
C#[N+][O-].CC#C[SiH2]Cl>>C=NO[SiH](Cl)C#CC  0.89 ± 0.03  -2.65 ± 0.02
Cl[SiH2]c1cccs1.S>>SC1C=C([SiH2]Cl)SC1  2.12 ± 0.03  +0.05 ± 0.02
Cl[SiH2]Cl.c1ccoc1>>Cl[SiH](Cl)C1C=COC1  2.29 ± 0.02  -0.61 ± 0.02
C/C(Br)=C(/N)F.O=c1[nH]c(F)co1>>C[C@@](Br)(C(=N)F)[C@H]1OC(=O)N[C@@H]1F  1.37 ± 0.04  -1.79 ± 0.04
BC(=C)/C=C/C.O=C=C1NC1P>>[BH2-]=C(/C=C/C)CC(=O)C1=[NH+]C1P  0.80 ± 0.09  +0.09 ± 0.09
C=C(C)[SiH2]Cl.C=CC=C>>C=C=CCC(C)(C)[SiH2]Cl  1.88 ± 0.03  -0.39 ± 0.03
OB(O)[SiH2]Cl.c1cc[nH]c1>>OB(O)[Si@@H](Cl)[C@H]1C=CCN1  1.63 ± 0.03  -0.25 ± 0.03